Computed reactions and their energies (gas phase, electronic energies; relative to the pair in contact; products in contact; machine-learned potential)

Start: C=[O+]C.O=S(=O)(Cl)CBr
1. C[O+](CCl)S(=O)(=O)CBr; energy change 8.9 ± 0.6 kcal/mol
2. C=O.C[O+]=S(=O)(Cl)CBr; energy change 12.7 ± 0.7 kcal/mol  (substitution at carbon)

Start: C[C+](C)C.N#CCS(=O)(=O)Cl
1. CC(C)C[O+]=S(=O)(Cl)CC#N; energy change 8.8 ± 0.8 kcal/mol  (addition)
2. CC(C)(C)[O+]=S(O)(Cl)=CC#N; energy change 43.3 ± 0.8 kcal/mol  (addition)

Start: C=C[O-].NCCS(=O)(=O)Cl
1. C=CO.NCC=S(=O)([O-])Cl; energy change -2.0 ± 0.7 kcal/mol  (hydrogen transfer between molecules)
2. C=CO.NCC=S(=O)=O.[Cl-]; energy change -2.7 ± 0.7 kcal/mol  (loss of chloride)
3. C=COCCN.O=S([O-])Cl; energy change -30.8 ± 0.7 kcal/mol  (substitution at carbon)

Start: O=S(=O)(Cl)CCl.[BH4-]
1. B.O=[SH](=O)CCl.[Cl-]; energy change 0.5 ± 0.5 kcal/mol  (loss of chloride)
2. B.CCl.O=S([O-])Cl; energy change -29.5 ± 0.5 kcal/mol  (loss of chloromethane)
3. CS(=O)(=O)Cl.[BH3-]Cl; energy change -50.9 ± 0.5 kcal/mol
4. O=[SH](=O)CCl.[BH3-]Cl; energy change -38.2 ± 0.5 kcal/mol

Start: O=S(=O)(Cl)CCc1ccccc1.[F-]
1. F.O=S([O-])(Cl)=CCc1ccccc1; energy change 1.1 ± 0.9 kcal/mol  (hydrogen transfer between molecules)

Start: CSCS(=O)(=O)Cl.[Br-]
1. CSCS(=O)(=O)Br.[Cl-]; energy change 4.9 ± 0.6 kcal/mol  (substitution at sulfur)
2. CSCBr.O=S([O-])Cl; energy change -5.2 ± 0.7 kcal/mol  (substitution at carbon)
3. CBr.O=S(=O)(Cl)C[S-]; energy change 24.2 ± 0.7 kcal/mol  (substitution at carbon)
4. C[S-].O=S(=O)(Cl)CBr; energy change 45.0 ± 0.7 kcal/mol  (substitution at carbon)

Start: CS(=O)(=O)Cl.[Br-]
1. CS(=O)(=O)Br.[Cl-]; energy change 6.3 ± 0.5 kcal/mol  (substitution at sulfur)
2. CBr.O=S([O-])Cl; energy change -4.7 ± 0.5 kcal/mol  (substitution at carbon)
3. O=S(=O)(Cl)Br.[CH3-]; energy change 56.3 ± 2.1 kcal/mol  (substitution at sulfur)

Start: NC(=O)CS(=O)(=O)Cl.[Cl-]
1. Cl.N/C([O-])=C\S(=O)(=O)Cl; energy change 19.3 ± 0.6 kcal/mol  (hydrogen transfer between molecules)
2. NC(=O)CCl.O=S([O-])Cl; energy change -11.2 ± 0.6 kcal/mol  (substitution at carbon)
3. N=C(O)CS(=O)(=O)Cl.[Cl-]; energy change 21.0 ± 0.6 kcal/mol  (hydrogen shift, carried by another molecule)
4. C=S(=O)([O-])Cl.NC(=O)Cl; energy change 30.7 ± 0.6 kcal/mol  (substitution at carbon)
5. C=S(=O)([O-])Cl.Cl.N=C=O; energy change 33.4 ± 0.6 kcal/mol  (loss of hydrogen chloride)